Lowest calculated barriers found (gas phase, no zero-point energy; relative to separate molecules; products apart, ions in contact; closed-shell steps only)

reactant: CC(O)([OH2+])CCO
product: CC(O)=[OH+].CCO
reaction energy: 12 ± 1 kJ/mol
barrier: 294 ± 1 kJ/mol

reactant: CC(C)(C)/C=C/Br
product: Br.C#CC(C)(C)C
reaction energy: 128 ± 2 kJ/mol
barrier: 295 ± 2 kJ/mol

reactant: CC(C)(C)/C=C/Br
product: CC1(C)CC1CBr
reaction energy: 16 ± 2 kJ/mol
barrier: 335 ± 9 kJ/mol

reactant: CC(C)(C)/C=C/Br
product: CC(C)C/C=C/Br
reaction energy: 8 ± 2 kJ/mol
barrier: 544 ± 2 kJ/mol

reactant: Nc1ccc(/C=C/Br)cc1
product: N=C1C=CC(/C=C/Br)=CC1
reaction energy: 113 ± 3 kJ/mol
barrier: 338 ± 3 kJ/mol

reactant: CC(=S)C1CP1.C[C@@H](N)[C@@H](O)F
product: C[C@@H](N)[C@H](F)O[C@@](C)(S)[C@@H]1CP1
reaction energy: -21 ± 4 kJ/mol
barrier: 148 ± 4 kJ/mol

reactant: C=C(N)OC(=C)O
product: C=C=O.CC(N)=O
reaction energy: -64 ± 2 kJ/mol
barrier: 72 ± 2 kJ/mol

reactant: C=C(N)OC(=C)O
product: C=C=N.CC(=O)O
reaction energy: -24 ± 2 kJ/mol
barrier: 155 ± 2 kJ/mol

reactant: C=C(N)OC(=C)O
product: C#CO.CC(N)=O
reaction energy: 77 ± 2 kJ/mol
barrier: 233 ± 2 kJ/mol

reactant: CC(=O)/C=C/Br
product: CC1=CC(Br)O1
reaction energy: 102 ± 2 kJ/mol
barrier: 197 ± 2 kJ/mol

reactant: CC(=O)/C=C/Br
product: C=C(O)/C=C/Br
reaction energy: 39 ± 2 kJ/mol
barrier: 283 ± 2 kJ/mol

reactant: CC(=O)/C=C/Br
product: CC(O)=C=CBr
reaction energy: 102 ± 2 kJ/mol
barrier: 284 ± 2 kJ/mol

reactant: CC(=O)/C=C/Br
product: O=C1CC1CBr
reaction energy: 102 ± 2 kJ/mol
barrier: 314 ± 9 kJ/mol

reactant: CC(=O)/C=C/Br
product: Br.C#CC(C)=O
reaction energy: 147 ± 2 kJ/mol
barrier: 323 ± 2 kJ/mol

reactant: C/C=C/F.CCNC(=N)N
product: CC/N=C(/N)NC(C)CF
reaction energy: -73 ± 3 kJ/mol
barrier: 199 ± 3 kJ/mol

reactant: C/C=C/F.CCNC(=N)N
product: CCN/C(N)=N\C(F)CC
reaction energy: -88 ± 3 kJ/mol
barrier: 219 ± 3 kJ/mol

reactant: C/C=C/F.CCNC(=N)N
product: CCC(F)CCNC(=N)N
reaction energy: -113 ± 3 kJ/mol
barrier: 322 ± 3 kJ/mol

reactant: CC([SiH3])C/C=C/Cl
product: C=CCCl.C=C[SiH3]
reaction energy: 102 ± 2 kJ/mol
barrier: 241 ± 2 kJ/mol

reactant: CC([SiH3])C/C=C/Cl
product: C=CCCl.CC=[SiH2]
reaction energy: 177 ± 2 kJ/mol
barrier: 279 ± 2 kJ/mol

reactant: CC([SiH3])C/C=C/Cl
product: C[C@@H]1C[C@@H](CCl)[SiH2]1
reaction energy: -29 ± 2 kJ/mol
barrier: 306 ± 2 kJ/mol

reactant: CC([SiH3])C/C=C/Cl
product: C#CCC(C)[SiH3].Cl
reaction energy: 121 ± 2 kJ/mol
barrier: 313 ± 2 kJ/mol

reactant: CC([SiH3])C/C=C/Cl
product: C[C@@H]1CC[C@@H](Cl)[SiH2]1
reaction energy: -93 ± 2 kJ/mol
barrier: 333 ± 2 kJ/mol

reactant: CC[C@@]1(N)CN[C@H]1N
product: CCC(N)(C=N)CN
reaction energy: -43 ± 2 kJ/mol
barrier: 225 ± 2 kJ/mol

reactant: CC[C@@]1(N)CN[C@H]1N
product: C=N.CC/C(N)=C/N
reaction energy: 55 ± 2 kJ/mol
barrier: 247 ± 9 kJ/mol

reactant: CC[C@@]1(N)CN[C@H]1N
product: CCC1(N)C=NC1.N
reaction energy: 68 ± 2 kJ/mol
barrier: 261 ± 2 kJ/mol

reactant: CC[C@@]1(N)CN[C@H]1N
product: C/C=C1\CNC1N.N
reaction energy: 77 ± 2 kJ/mol
barrier: 323 ± 2 kJ/mol

reactant: CC[C@@]1(N)CN[C@H]1N
product: CCC(=N)C(N)NC
reaction energy: -28 ± 2 kJ/mol
barrier: 367 ± 2 kJ/mol

reactant: C/C=C/CCCN
product: CCC1CCCN1
reaction energy: -47 ± 2 kJ/mol
barrier: 247 ± 2 kJ/mol

reactant: C/C=C/CCCN
product: CC1CCCCN1
reaction energy: -71 ± 2 kJ/mol
barrier: 262 ± 2 kJ/mol

reactant: C/C=C/CCCN
product: C/C=C/CC.C=N
reaction energy: 88 ± 2 kJ/mol
barrier: 443 ± 2 kJ/mol

reactant: COC#CC1CS1
product: C[O+]=C=C=CC[S-]
reaction energy: 174 ± 9 kJ/mol
barrier: 189 ± 9 kJ/mol

reactant: COC#CC1CS1
product: C=C(S)C#COC
reaction energy: 0 ± 2 kJ/mol
barrier: 255 ± 9 kJ/mol

reactant: COC#CC1CS1
product: COC#CCC=S
reaction energy: 7 ± 2 kJ/mol
barrier: 277 ± 9 kJ/mol

reactant: C=COCBr.FCC1=NC1Br
product: FCC1(CCOCBr)N=C1Br
reaction energy: -110 ± 3 kJ/mol
barrier: 121 ± 3 kJ/mol

reactant: C=COCBr.FCC1=NC1Br
product: F/C=C1\C(Br)N1CCOCBr
reaction energy: -49 ± 3 kJ/mol
barrier: 173 ± 3 kJ/mol

reactant: C=COCBr.FCC1=NC1Br
product: CC(OCBr)N1C(Br)=C1CF
reaction energy: 36 ± 3 kJ/mol
barrier: 202 ± 3 kJ/mol

reactant: C=COCBr.FCC1=NC1Br
product: FCC1=C(Br)N1CCOCBr
reaction energy: 58 ± 3 kJ/mol
barrier: 227 ± 3 kJ/mol